[R]C=C=O with vinyl alcohol (addition): calculated barriers against R (gas phase, no zero-point energy; relative to separate molecules; lowest routes found)

R = trifluoromethoxy: C=CO.O=C=COC(F)(F)F → CC(O)OC#COC(F)(F)F

barrier, eV
C#CC=C=O.C=CO → C#CC#COC(C)O: 1.51 ± 0.01
C=CO.O=C=COC(F)(F)F → CC(O)OC#COC(F)(F)F: 1.66 ± 0.03
C=CO.O=C=CC(F)F → CC(O)OC#CC(F)F: 1.69 ± 0.03
C=CO.O=C=CC1CO1 → C[C@@H](O)OC#C[C@H]1CO1: 1.72 ± 0.02
C=CO.O=C=CC1CC1 → CC(O)OC#CC1CC1: 1.84 ± 0.02
C=C=O.C=CO → C#COC(C)O: 1.88 ± 0.01